Computed reactions, easiest found (electronic energies, gas phase; reactants and products apart; closed-shell steps only; machine-learned potential)

CC(=O)OP.CCC(O)(O)F

| product | barrier (kcal/mol) | reaction energy (kcal/mol) | kind |
|---|---|---|---|
| CC[C@](O)(F)O[C@](C)(O)OP | 40.2 ± 0.8 | 1.7 ± 0.8 | addition |
| CCC(O)(F)OC(C)=O.OP | 43.5 ± 0.8 | 0.3 ± 0.8 |  |
| C.CCC(O)(F)OC(=O)OP | 85.5 ± 0.8 | -2.6 ± 0.8 |  |

* * *

CC(CO)COCN

| product | barrier (kcal/mol) | reaction energy (kcal/mol) | kind |
|---|---|---|---|
| C=N.CC(CO)CO | 60.6 ± 0.6 | 17.1 ± 0.6 |  |
| C=C(C)COCN.O | 71.4 ± 0.6 | 10.8 ± 0.6 | loss of water |
| C=O.CCCOCN | 92.3 ± 0.6 | 19.0 ± 0.6 | loss of formaldehyde |
| C[C@H]1CO[C@@H](N)C1.O | 99.7 ± 2.1 | -9.5 ± 0.6 | loss of water |

* * *

N#CN1SCCCP1O

| product | barrier (kcal/mol) | reaction energy (kcal/mol) | kind |
|---|---|---|---|
| N=C=N[S+]1CCCP1[O-] | 35.1 ± 0.7 | 21.7 ± 0.7 |  |
| N#CNSCCCP=O | 45.8 ± 0.6 | 21.7 ± 0.6 |  |
| N#CN=P(=[OH+])CCC[S-] | 48.6 ± 2.2 | 46.5 ± 2.1 | ring opening |
| N=C=NP(O)CCC=S | 49.0 ± 0.6 | 7.0 ± 0.7 |  |
| N=C=NSCC/C=P/O | 60.8 ± 0.6 | 33.2 ± 0.7 |  |
| CCCSN(C#N)P=O | 67.3 ± 0.6 | 5.5 ± 0.6 |  |
| N=C=NSCC/C=P\O | 69.1 ± 0.7 | 32.1 ± 0.7 |  |

* * *

CC=C=C=NOC

| product | barrier (kcal/mol) | reaction energy (kcal/mol) | kind |
|---|---|---|---|
| C/C=C\C#N.C=O | 20.5 ± 0.6 | -59.5 ± 0.5 | loss of formaldehyde |

* * *

C=N[C@](C)(/C([SiH3])=C/C)[C@H](C)N

| product | barrier (kcal/mol) | reaction energy (kcal/mol) | kind |
|---|---|---|---|
| C=N/C(C)=C(\[SiH3])CC.CC=N | 49.5 ± 0.8 | 14.8 ± 0.8 |  |
| C/N=C(\C)C(C)N.CC#C[SiH3] | 59.0 ± 0.8 | 19.2 ± 0.8 |  |
| C/N=C(\C)C(C)N.CC=C=[SiH2] | 69.8 ± 0.8 | 43.7 ± 0.8 |  |
| C=NC(C)(CC)/C(=C/C)[SiH2]N | 80.9 ± 0.8 | -28.2 ± 0.8 |  |

* * *

C#CN/C(O)=C\PC

| product | barrier (kcal/mol) | reaction energy (kcal/mol) | kind |
|---|---|---|---|
| C=[C-]/[NH+]=C(O)\C=P\C | 28.8 ± 0.6 | 26.0 ± 2.1 | [1,6] hydrogen shift |
| C=C=N.CPC=C=O | 37.6 ± 0.6 | 0.4 ± 0.6 |  |
| C#CNC(=O)CPC | 50.0 ± 0.6 | -17.4 ± 0.6 | [1,3] hydrogen shift |
| C#CN=C=CPC.O | 59.3 ± 0.6 | 26.3 ± 0.6 | loss of water |

* * *

CCCC(=C=O)CC(N)Cl

| product | barrier (kcal/mol) | reaction energy (kcal/mol) | kind |
|---|---|---|---|
| CCCC(=C=O)CC=N.Cl | 23.1 ± 0.7 | 19.2 ± 0.7 | loss of hydrogen chloride |
| CCCC1=C(O)NC(Cl)C1 | 39.8 ± 0.7 | -9.9 ± 0.7 |  |
| CCCC1C=CNC1=O.Cl | 49.0 ± 0.7 | -14.6 ± 0.7 | loss of hydrogen chloride |
| CCC[C@]1(C=O)C[C@@]1(N)Cl | 53.0 ± 2.1 | 6.2 ± 0.7 |  |
| CCCC(=C=O)/C=C\N.Cl | 73.9 ± 0.7 | 16.2 ± 0.7 | loss of hydrogen chloride |

* * *

C=C(O)CP.N#CC(Cl)Cl

| product | barrier (kcal/mol) | reaction energy (kcal/mol) | kind |
|---|---|---|---|
| N=C(CC(=O)CP)C(Cl)Cl | 18.6 ± 0.7 | -26.7 ± 0.7 | addition |
| CC(O)(CP)N=C=C(Cl)Cl | 34.0 ± 0.7 | 1.7 ± 0.7 | addition |
| O/C(=C\P)C/N=C/C(Cl)Cl | 41.8 ± 0.7 | -12.6 ± 0.7 | addition |
| OC12CN=C(C(Cl)Cl)[PH2]1C2 | 51.8 ± 0.7 | 29.8 ± 0.7 |  |
| C=C(CP)OC(=N)C(Cl)Cl | 52.6 ± 0.7 | -12.4 ± 0.7 | addition |